Calculated reaction energies (gas phase, electronic energies; relative to separate molecules; closed-shell steps only; ±0.8 kcal/mol)

reactant: CO[C@@H]1[NH:1][C@@H:2]1C.O=NCC1C[CH2:3]1
product: CO[C@H]([NH:1][C@@H:3]1C[C@H]1CN=O)[CH2:2]C
bonds: broken N1–C2, C3–H4; formed N1–C3, C2–H4
reaction energy: -31.2 kcal/mol